Computed barriers for different R in [R]CC(O)(OC)C(=O)O (loss of methanol) (gas phase, electronic energies; products apart; lowest routes found)

R = trifluoromethoxy: COC(O)(COC(F)(F)F)C(=O)O → CO.O=C(O)C(=O)COC(F)(F)F

barrier, reaction energy (kJ/mol)
R = fluoro, 208 ± 3, +80 ± 3
R = H, 201 ± 1, +54 ± 1
R = acetoxy, 214 ± 2, +70 ± 2
R = 4-aminophenyl, 203 ± 4, +64 ± 4
R = trifluoromethoxy, 195 ± 4, +79 ± 4